Calculated reactions, lowest barriers found (electronic energies, gas phase; reactants and products apart; closed-shell steps only; machine-learned potential)

CCN1CC(C)C=N1
  CC[NH+]1CC(C)=C[N-]1   reaction energy 152 ± 2 kJ/mol, activation energy 241 ± 2 kJ/mol
  C=C.CC1CN=NC1   reaction energy 108 ± 2 kJ/mol, activation energy 265 ± 2 kJ/mol
  C=C.CC1C=NNC1   reaction energy 102 ± 2 kJ/mol, activation energy 318 ± 2 kJ/mol
  CCN1CC(C)[C]N1   reaction energy 164 ± 2 kJ/mol, activation energy 319 ± 2 kJ/mol
  CC/N=N/C=C(C)C   reaction energy 46 ± 2 kJ/mol, activation energy 342 ± 2 kJ/mol

* * *

BC(C)O.C[Si]1=[NH+][CH-]C1O
  CC(O)[BH2-]/C=[NH+]\[Si](C)=C\O   reaction energy -99 ± 3 kJ/mol, activation energy 201 ± 3 kJ/mol

* * *

NC(O)SSS.O=C1NN=C1Cl
  N/N=C(/Cl)C(=O)SSSC(N)O   reaction energy -156 ± 4 kJ/mol, activation energy 77 ± 4 kJ/mol

* * *

C[C@H](N)[C@H]1C[C@@H](O)CS1
  C[C@H](N)[C@H]1CC=CS1.O   reaction energy 67 ± 3 kJ/mol, activation energy 289 ± 3 kJ/mol
  C[C@H](N)[C@H]1C=CCS1.O   reaction energy 69 ± 3 kJ/mol, activation energy 313 ± 3 kJ/mol
  C/C(N)=C/CC(O)CS   reaction energy 64 ± 3 kJ/mol, activation energy 318 ± 3 kJ/mol
  C/C=C1/CC(O)CS1.N   reaction energy 64 ± 3 kJ/mol, activation energy 321 ± 3 kJ/mol
  C=C[C@H]1C[C@@H](O)CS1.N   reaction energy 90 ± 3 kJ/mol, activation energy 334 ± 3 kJ/mol
  C[C@H](N)/C=C/[C@@H](O)CS   reaction energy 95 ± 3 kJ/mol, activation energy 347 ± 9 kJ/mol
  C[C@@H](SCC=O)[C@H](C)N   reaction energy 62 ± 3 kJ/mol, activation energy 394 ± 3 kJ/mol
  CS[C@H](CC=O)[C@H](C)N   reaction energy 66 ± 3 kJ/mol, activation energy 445 ± 3 kJ/mol

* * *

O/C=N\C1=NCSNO1
  O=C/N=C1\NCSNO1   reaction energy -9 ± 3 kJ/mol, activation energy 15 ± 3 kJ/mol

* * *

C=CC(O)=C(O)O
  C/C=C(/O)C(=O)O   reaction energy -106 ± 1 kJ/mol, activation energy 87 ± 1 kJ/mol
  OC1=CCC1(O)O   reaction energy 37 ± 1 kJ/mol, activation energy 191 ± 1 kJ/mol
  C=C=C(O)C(=O)O.[H][H]   reaction energy 105 ± 1 kJ/mol, activation energy 287 ± 1 kJ/mol